Calculated reactions, lowest barriers found (electronic energies, gas phase; relative to the pair in contact; products in contact; ±0.7 kcal/mol)

reaction, barrier, reaction energy (kcal/mol)
C=[N+]([O-])[O-].NC/C=C/CCl -> C=CC(CN)C[N+](=O)[O-].[Cl-] | 17.4 | -38.4
C=[N+]([O-])[O-].NC/C=C/CCl -> C=[N+]([O-])OC/C=C/CN.[Cl-] | 19.4 | -12.4
C=[N+]([O-])[O-].NC/C=C/CCl -> C=CC(CN)O[N+](=C)[O-].[Cl-] | 21.3 | -8.9
C=[N+]([O-])[O-].NC/C=C/CCl -> NC[C@H]([O-])[C@H](CCl)CN=O | 23.1 | -12.8
C=[N+]([O-])[O-].NC/C=C/CCl -> C[N+](=O)[O-].NC/C=C/[CH-]Cl | 25.4 | 23.8
C=[N+]([O-])[O-].NC/C=C/CCl -> C=C/C=C/N.C=[N+]([O-])O.[Cl-] | 28.0 | -17.7
C=[N+]([O-])[O-].NC/C=C/CCl -> C=C/C=C/N.C[N+](=O)[O-].[Cl-] | 28.9 | -28.6